Calculated reactions, lowest barriers found (gas phase, no zero-point energy; products apart, ions in contact; closed-shell steps only; from a machine-learned potential, ±2 kJ/mol)

# C/C=C(\Cl)SCSC

| product | barrier (kJ/mol) | reaction energy (kJ/mol) | kind |
|---|---|---|---|
| C/C=C(\Cl)SC.C=S | 272 | +106 |  |
| CSCS/C=C(/C)Cl | 321 | -13 |  |
| C=S.CC(C)C(=S)Cl | 322 | +80 |  |
| C/C=C(\Cl)CSSC | 329 | -44 |  |
| CC#C[SH+]CSC.[Cl-] | 337 | +250 | loss of chloride |
| C/C=C(\Cl)SSCC | 350 | -36 |  |

# CC/N=N/[C@@]1(Br)C=C[C@@H]1C

| product | barrier (kJ/mol) | reaction energy (kJ/mol) | kind |
|---|---|---|---|
| C\C=C/C=C(Br)\N=N\CC | 134 | -49 | ring opening |
| C/C=C/C=C(Br)/N=N/CC | 154 | -38 | ring opening |
| CCNN1[C@H]2C=C(C)[C@]21Br | 206 | +140 |  |